Calculated start, saddle point and product (gas phase, electronic energies; ±2 kJ/mol)

[C]1C=CCN1 → C=CC=C=N (ring opening)

Start (Å)
C 1.4 -0.2 0.2
C 0.6 -1.3 0.8
N -0.7 -0.9 0.6
C -0.9 0.4 -0.1
C 0.6 0.8 -0.3
H 2.4 -0.1 0.3
H -1.5 -1.5 0.8
H -1.4 0.2 -1.1
H -1.4 1.0 0.5
H 0.9 1.7 -0.8

Saddle point (Å), 128 kJ/mol above the start
C 1.3 -0.1 0.3
C 0.6 -1.2 0.9
N -0.6 -1.3 0.5
C -0.9 0.6 -0.3
C 0.5 0.8 -0.3
H 2.4 -0.1 0.3
H -1.4 -1.6 1.1
H -1.5 0.9 -1.2
H -1.4 0.7 0.6
H 1.0 1.5 -1.0

Product (Å), -45 kJ/mol from the start
C 1.0 -0.2 0.2
C 0.3 -1.2 0.8
N -0.4 -2.1 1.2
C -0.9 1.1 -0.7
C 0.4 0.9 -0.5
H 2.1 -0.3 0.3
H -0.8 -2.0 2.1
H -1.2 2.0 -1.3
H -1.6 0.4 -0.4
H 1.1 1.6 -0.9

Changing bonds at start, saddle and product (Å; atoms numbered as listed): N3–C4 1.46, 2.09, 3.77


CS/C(NCN=O)=C(\C)N → CS/C(=N\CN[O-])C(C)=[NH2+] ([1,3] hydrogen shift)

Start (Å)
C 1.8 -1.3 -1.1
S 0.0 -1.2 -1.2
C -0.3 -0.1 0.1
N -0.1 1.3 -0.1
C -0.3 1.9 -1.4
N 1.0 1.7 -2.2
O 0.9 2.5 -3.2
C -0.8 -0.5 1.3
C -1.1 -1.9 1.6
N -1.1 0.4 2.3
H 2.3 -0.3 -1.3
H 2.2 -1.7 -0.2
H 2.2 -2.0 -1.9
H 0.8 1.6 0.3
H -0.5 3.0 -1.3
H -1.1 1.4 -1.9
H -2.1 -2.1 1.9
H -0.9 -2.6 0.8
H -0.5 -2.2 2.5
H -1.9 0.1 2.9
H -1.1 1.4 1.9

Saddle point (Å), 146 kJ/mol above the start
C 0.9 -1.4 -1.8
S -0.8 -1.0 -1.5
C -0.7 0.0 -0.1
N -0.8 1.4 -0.2
C -0.4 2.1 -1.4
N 1.0 2.3 -0.6
O 1.9 1.5 -0.9
C -0.6 -0.5 1.2
C -0.5 -1.9 1.5
N -0.5 0.4 2.3
H 1.5 -0.5 -1.9
H 1.3 -2.0 -1.0
H 0.9 -2.0 -2.7
H 0.3 2.0 0.4
H -0.9 3.0 -1.6
H -0.2 1.4 -2.2
H -1.2 -2.2 2.3
H -0.6 -2.5 0.6
H 0.5 -2.1 2.0
H -0.7 -0.0 3.2
H -0.9 1.3 2.1

Product (Å), 58 kJ/mol from the start
C 1.1 -1.5 -1.6
S -0.7 -1.0 -1.6
C -0.7 0.1 -0.1
N -1.0 1.4 -0.1
C -0.5 2.1 -1.2
N 0.9 2.4 -0.9
O 1.8 1.5 -1.0
C -0.7 -0.5 1.2
C -0.5 -2.0 1.4
N -0.7 0.3 2.3
H 1.7 -0.6 -1.6
H 1.3 -2.1 -0.7
H 1.2 -2.1 -2.5
H 1.0 2.9 0.0
H -1.0 3.1 -1.3
H -0.5 1.6 -2.2
H -1.3 -2.3 2.2
H -0.7 -2.6 0.5
H 0.5 -2.2 1.8
H -0.8 -0.1 3.2
H -0.9 1.2 2.1

Bond lengths, start to saddle to product (Å; atoms in order): N4–H14 1.01, 1.36, 2.49; N6–H14 2.60, 1.27, 1.02